Calculated reaction energies (gas phase, electronic energies; products apart)

OC(O)CC1CCC1

| product | reaction energy (eV) |
|---|---|
| O.O=CCC1CCC1 | 0.45 ± 0.01 |
| C=C.C=CCC(O)O | 0.92 ± 0.01 |
| O.O/C=C/C1CCC1 | 0.80 ± 0.01 |
| CC1CCC1.O=CO | 0.06 ± 0.01 |

CC(=O)C(C)(O)O

| product | reaction energy (eV) |
|---|---|
| CC(=O)C(C)=O.O | 0.47 ± 0.01 |
| C[C@]1(O)O[C@@]1(C)O | 0.77 ± 0.01 |
| CC(C)(O)C(=O)O | -0.52 ± 0.01 |
| C=C(O)C(C)=O.O | 0.64 ± 0.01 |
| C.CC(=O)O.[C-]#[O+] | 0.05 ± 0.01 |
| C=C(O)C(C)(O)O | 0.55 ± 0.01 |
| C.CC(=O)C(=O)O | 0.05 ± 0.01 |

N#CCC(O)(O)Cc1ccc(Cl)cc1

| product | reaction energy (eV) |
|---|---|
| N#CCC(=O)Cc1ccc(Cl)cc1.O | 0.63 ± 0.04 |
| N#C/C=C(\O)Cc1ccc(Cl)cc1.O | 0.65 ± 0.04 |
| CC#N.O=C(O)Cc1ccc(Cl)cc1 | -0.01 ± 0.04 |
| N#CC[C@@]1(O)C[C@@]2(C=CC(Cl)=CC2)O1 | 1.77 ± 0.04 |
| N#CC[C@@]1(O)CC2=CC=C(Cl)C[C@@H]2O1 | 1.08 ± 0.04 |

OC(O)(Cl)CCF

| product | reaction energy (eV) |
|---|---|
| Cl.O=C(O)CCF | -0.15 ± 0.02 |
| Cl.OC(O)=CCF | 0.87 ± 0.02 |
| O.O=C(Cl)CCF | 0.27 ± 0.02 |
| C=CC(O)(O)Cl.F | 0.75 ± 0.02 |
| OC(O)C(Cl)CF | 0.25 ± 0.02 |
| O.O/C(Cl)=C\CF | 1.08 ± 0.02 |